Loss of methanethiol, calculated (gas phase, electronic energies; products apart; closed-shell steps only; from a machine-learned potential)

barrier, reaction energy in eV
CPCC(SC)C(F)=C(C)C | C=C(C)/C(F)=C/CPC.CS | 2.18 ± 0.03 | 0.85 ± 0.03
C=CCC(O)(C=C)SC | C=CCC(=O)C=C.CS | 1.92 ± 0.03 | 0.48 ± 0.03
CO/C(N)=N/C(O)CS | COC(=N)/N=C/O.CS | 2.51 ± 0.03 | 0.80 ± 0.03
COC(C)(SC)C(C)C | C=C(OC)C(C)C.CS | 2.50 ± 0.03 | 0.86 ± 0.03
CO/C(N)=N/C(O)CS | COC(=N)/N=C\O.CS | 2.88 ± 0.03 | 0.68 ± 0.03
CPCC(SC)C(F)=C(C)C | C=C(C)/C(F)=C\CPC.CS | 2.58 ± 0.09 | 1.03 ± 0.03
CC(C)C(C)(CS)C(C)C | CC(C)=C(C)C(C)C.CS | 3.74 ± 0.03 | 0.78 ± 0.03
CC/C(N)=C/C(N)CS | CC/C(N)=C/C=N.CS | 3.50 ± 0.09 | 0.45 ± 0.03
O=C(O)CS | CS.O=C=O | 3.22 ± 0.02 | -0.30 ± 0.02
CCC(SC)C(S)=C=O | C/C=C/C(S)=C=O.CS | 2.69 ± 0.03 | 1.10 ± 0.03